Addition, calculated (gas phase, no zero-point energy; relative to separate molecules; closed-shell steps only)

barrier, reaction energy in kJ/mol
CNC(C)=O.Cl | CNC(C)(O)Cl | 44 ± 2 | 20 ± 2
BrC1=COPS1.N=C=C=CCl | N=C(C#CCl)C1(Br)COPS1 | 145 ± 3 | -106 ± 3
C=[N+](C)[O-].CCNC(C)=O | CCN(CN(C)O)C(C)=O | 110 ± 3 | -71 ± 3
BNCC(=C)C.NC1CSN1 | BNCC(C)(C)N1SCC1N | 301 ± 3 | -94 ± 3
C=CN(C)C.C=CNC(C)=O | CC(=O)/N=C\CC(C)N(C)C | 126 ± 3 | -51 ± 3
CC(=O)NCCO.NO | CC(O)(NO)NCCO | 158 ± 3 | 15 ± 3
CC(=O)Nc1ccco1.P | CC(=O)NC1(P)C=CCO1 | 181 ± 3 | -14 ± 3
C=CC=C.CC(=O)N[SiH3] | C/C=C\C[SiH2]NC(C)=O | 122 ± 3 | -135 ± 3
C=CC(=C)C.CC(=O)NC(F)(F)F | C=CC(C)(C)N(C(C)=O)C(F)(F)F | 210 ± 4 | -24 ± 4
CN(C)CC(N)=O.P | CN(C)CC(N)OP | 295 ± 3 | 12 ± 2
C#CCNC(C)=O.C=P | CPC=C=CNC(C)=O | 58 ± 3 | -146 ± 3
C=CC(=C)C.NC(=O)CC(=O)O | C=CC(C)CNC(=O)CC(=O)O | 318 ± 4 | -60 ± 4
CC(=O)NC(C)(C)C.P | CC(NC(C)(C)C)OP | 264 ± 3 | 20 ± 3
NC(=O)CO.O=CO | NC(O)(CO)OC=O | 30 ± 2 | 15 ± 2
C=CC(=C)C.NC(=O)CC(=O)O | C=C(C)CCOC(=O)CC(N)=O | 164 ± 4 | -50 ± 4